Isomers, calculated energies in kcal/mol (gas phase, electronic energies; best shapes found; from a machine-learned potential, ±0.6 kcal/mol)

CC1CBC(=S)NO1 < CC1CBC(S)=NO1 < CC1C[BH-]2C(S)=N[O+]21
0.0, 3.1, 8.9

C[C@@H]1S[C@@H](N)C=C[C@@H]1N < C=C1S[C@@H](CN)C[C@H]1N < CC(=S)[C@@H]1CC[C@H](N)N1 < CC1(S)[C@@H](N)C=C[C@@H]1N < CC(=S)C(N)CCC=N < CC(=S)C(N)C/C=C/N
0.0, 1.0, 1.6, 3.7, 10.2, 13.2

C=C(C)C(=O)B(CO)N(C)C < COC1=C(C)OCB1N(C)C < C=C=C(OC)B(CO)N(C)C
0.0, 1.9, 36.7

C[SiH2]OC(N)Cl < C[SiH](Cl)CON < CC(ON)[SiH2]Cl < C[SiH2]C(Cl)ON
0.0, 33.9, 44.0, 68.8